Calculated reactions, lowest barriers found (gas phase, no zero-point energy; relative to separate molecules; products apart, ions in contact; closed-shell steps only)

C=C(O)/N=C\ONS
1. C=C(O)/N=C\[O-].N=[SH+]; ΔE 12.5 ± 2.1 kcal/mol, barrier 27.0 ± 2.1 kcal/mol

C[SiH2]C(C)(CS)NCF
1. C=NC(C)(CS)[SiH2]C.F; ΔE 14.0 ± 0.6 kcal/mol, barrier 42.5 ± 0.6 kcal/mol
2. C=C(CS)[SiH2]C.NCF; ΔE 15.1 ± 0.6 kcal/mol, barrier 79.1 ± 0.6 kcal/mol
3. C=S.C[SiH2]C(C)NCF; ΔE 28.5 ± 0.6 kcal/mol, barrier 79.3 ± 0.6 kcal/mol
4. CS.C[SiH2]/C(C)=N\CF; ΔE 19.8 ± 0.6 kcal/mol, barrier 103.6 ± 0.6 kcal/mol

C[C@@H]1C(=S)[C@H]1F.O=CCN(Cl)Br
1. CC1=C(S[C@@H](O)CN(Cl)Br)[C@H]1F; ΔE -17.0 ± 0.8 kcal/mol, barrier 24.5 ± 0.8 kcal/mol
2. C[C@H]1C(F)=C1S[C@H](O)CN(Cl)Br; ΔE -0.3 ± 0.8 kcal/mol, barrier 40.0 ± 0.8 kcal/mol

FC1=C=CN=CC1
1. C#CC(=C)F.C#N; ΔE -1.7 ± 0.5 kcal/mol, barrier 33.2 ± 0.5 kcal/mol
2. C=C/N=C\C#CF; ΔE 8.4 ± 0.5 kcal/mol, barrier 34.6 ± 0.5 kcal/mol
3. Fc1ccncc1; ΔE -75.5 ± 0.5 kcal/mol, barrier 37.1 ± 0.5 kcal/mol
4. FC1CC#CC=N1; ΔE 10.9 ± 0.5 kcal/mol, barrier 65.0 ± 0.5 kcal/mol

CCC(C)(CN)/N=C/O
1. CCC(C)(CN)NC=O; ΔE -13.9 ± 0.6 kcal/mol, barrier 34.0 ± 0.6 kcal/mol
2. CC[C@@]1(C)CN[C@@H](O)N1; ΔE -5.1 ± 0.6 kcal/mol, barrier 55.7 ± 0.6 kcal/mol
3. C/C(CN)=N\CO.C=C; ΔE 36.3 ± 0.7 kcal/mol, barrier 66.1 ± 0.6 kcal/mol
4. C/C(CN)=N/CO.C=C; ΔE 38.0 ± 0.7 kcal/mol, barrier 66.6 ± 0.6 kcal/mol
5. C=C(CC)CN.N=CO; ΔE 19.8 ± 0.6 kcal/mol, barrier 91.8 ± 0.7 kcal/mol

C/N=C(\C)OC.CCC(=N)CBr
1. C=C(CC)NC.CN=C=[O+]C.[Br-]; ΔE 60.6 ± 2.2 kcal/mol, barrier 101.2 ± 0.9 kcal/mol